Calculated relative energies of isomers, eV (gas phase, no zero-point energy; best shapes found; ±0.02 eV)

C=C(C)N(CC)C(C)=O  0.00
C/C=N/C(C)(C)C(C)=O  0.22
C/C=N/CC(C)C(C)=O  0.23
CCN1CC1(C)C(C)=O  0.96

CC(C)=NC(=O)F  0.00
CC(F)CN=C=O  0.11
C=CCNC(=O)F  0.12
CC/C=N/C(=O)F  0.23
CC1CN=C(F)O1  0.49
CC1CN1C(=O)F  0.79
C=CC/N=C(\O)F  1.07

CCC(C)C(=N)O  0.00
CCC(=N)C(C)O  0.48
C/C=C(/N)C(C)O  0.75
CC[C@@]1(N)C[C@@H]1O  1.31

Nc1ccc(/C=C\[O-])cc1  0.00
C=C([O-])c1ccc(N)cc1  0.25
CC(=O)c1[c-]cc(N)cc1  1.22
NC1=CC2CC([O-])=C2C=C1  1.47
NC12C=CC(=C([O-])C1)C=C2  2.99

CC(N)(C=O)C(=S)C=O  0.00
C[C@@]1(N)C(=C=O)S[C@@H]1O  0.30
C[C@@]1(C=O)N[C@H](O)C1=S  0.51
CC1(N)COSC1=C=O  0.64
CC1(N)[C-]2C3OC1O[S+]23  1.94

O=C(CO)C(O)Cl  0.00
O/C=C(/O)C(O)Cl  0.46
O[C@@H](Cl)[C@]1(O)CO1  0.70

C=C(/C=C/C)CCl  0.00
C=C/C=C\C(C)Cl  0.03
CC(Cl)C=C1CC1  0.82

C[BH-]1CC(N)C=[NH+]1  0.00
CC(=N)C1C[BH2-][NH2+]1  0.50
BCC(N)C(C)=N  1.21

C=C(CC=N)C(C)N  0.00
C[C@@H]1N[C@@]1(C)CC=N  0.30
C[C@@H]1N2[C@H](N)C[C@@]12C  0.58

CCC(Cl)(C#N)C(C)(C)O  0.00
CCC1(Cl)C(=N)OC1(C)C  0.41
CC(C)(O)C1(Cl)[C]NCC1  1.41